Computed reactions and their energies (gas phase, electronic energies; relative to separate molecules; machine-learned potential, ±2 kJ/mol)

product, reaction energy (kJ/mol)

Start: C/C=C/C(C)=O.C=P
CC1=CC(C)PCO1	-105
CC1=CC(C)CPO1	-180
C=CC(PC)C(C)=O	-109
C=C(/C=C/C)OPC	-98